Isomers by computed energy, kcal/mol (electronic energies, gas phase; best shapes found; from a machine-learned potential)

CC(=C=C=N)C=N  0.0
C=C(C#CN)C=N  0.1 ± 0.5
C=C1C(=C=N)C1N  21.9 ± 0.5
N/C=C1/C#CNC1  64.9 ± 2.1

CC(C)(C)CC(=S)OCON=O  0.0
CC(C)(C)CC(=S)OC[N+](=O)[O-]  1.7 ± 0.8
CC(C)(C)CC(OCN=O)=S=O  16.8 ± 0.8
CC(C)(C)CC(=S)O/C=[N+](\[O-])O  19.4 ± 0.8

CC(=O)[C@@H](C)C[C@@H](C)Br  0.0
C[C@H](CC=O)C[C@@H](C)Br  7.1 ± 0.6
C/C(=C/CO)CC(C)Br  17.9 ± 0.6
C[C@@H](Br)C[C@H](C)[C@@H]1CO1  28.4 ± 0.6

CC/C(=N/C)C(=S)/N=C/NC  0.0
C=N/C(=N\CNC)C(=S)CC  20.8 ± 0.8
C=NC1(CC)S/C1=N\CNC  24.8 ± 0.8
C=NC1(CC)S/C1=N/CNC  28.4 ± 0.8
C=NC1(CC)C(=S)N1CNC  36.0 ± 0.8